Lowest calculated barriers found (gas phase, no zero-point energy; products apart; ±0.7 kcal/mol)

# O/N=C(\F)C1CNP(O)C1
  F.[O-][N+]#CC1CNP(O)C1   barrier 47 kcal/mol; reaction energy 23 kcal/mol  (loss of hydrogen fluoride)
  C=NP(O)C/C=C(/F)NO   barrier 62 kcal/mol; reaction energy 32 kcal/mol
  O.O/N=C(\F)C1C=PNC1   barrier 62 kcal/mol; reaction energy 38 kcal/mol  (loss of water)
  CC(CNP=O)/C(F)=N/O   barrier 62 kcal/mol; reaction energy -2 kcal/mol
  O.O/N=C(\F)C1CN=PC1   barrier 63 kcal/mol; reaction energy 39 kcal/mol  (loss of water)
  O/N=C(\F)C1[CH-]P(O)[NH2+]C1   barrier 71 kcal/mol; reaction energy 45 kcal/mol  (hydrogen shift)
  ON/C(F)=C1/CNP(O)C1   barrier 72 kcal/mol; reaction energy 14 kcal/mol  ([1,3] hydrogen shift)
  F.ON=C=C1CNP(O)C1   barrier 77 kcal/mol; reaction energy 32 kcal/mol  (loss of hydrogen fluoride)